Reactions found by calculation (gas phase, no zero-point energy; products apart; closed-shell steps only)

CC(C)=C1C[CH:1]([CH2:2][OH:3])C=NO1>>CC(C)=C1C[CH2:1]C=NO1.[CH2:2]=[O:3]
broken C1–C2, O3–H4; formed C1–H4
barrier 95.2 ± 0.8 kcal/mol; reaction energy 20.1 ± 0.8 kcal/mol

CB1C(=O)[CH:3]([OH:4])[CH2:2][BH:1]1>>CB(C(=O)[CH:3]=[CH2:2])[BH:1][OH:4]
broken B1–C2, C3–O4; formed B1–O4
barrier 24.8 ± 0.6 kcal/mol; reaction energy -34.8 ± 0.6 kcal/mol

C[B:1]1B[CH2:2][CH:3](O)[C:4]1=O>>C[BH-:1](B/[CH:2]=[CH:3]/O)[C:4]#[O+]
broken C2–H5, C3–C4; formed B1–H5
barrier 33.6 ± 0.6 kcal/mol; reaction energy -15.2 ± 0.6 kcal/mol

CB1B[CH2:1][CH:2]([OH:3])C1=O>>CB1B[CH:1]=[CH:2]C1=O.[OH2:3]
broken C1–H4, C2–O3; formed O3–H4
barrier 48.6 ± 0.6 kcal/mol; reaction energy 3.7 ± 0.6 kcal/mol

CB1BCC([OH:1])[C:2]1=[O:3]>>CB1BC[C@H]2[O:1][C@:2]12[OH:3]
broken O1–H4; formed O1–C2, O3–H4
barrier 51.5 ± 0.6 kcal/mol; reaction energy 9.3 ± 0.6 kcal/mol

Br[C:2]1(C[SH:1])C[CH2:3]1>>Br[C:2]1(C[CH3:3])C[S:1]1
broken S1–H4, C2–C3; formed S1–C2, C3–H4
barrier 62.2 ± 0.4 kcal/mol; reaction energy -10.1 ± 0.4 kcal/mol

S[CH2:1][C:2]1([Br:3])CC1>>S[CH:1]=[C:2]1CC1.[BrH:3]
broken C1–H4, C2–Br3; formed Br3–H4
barrier 63.5 ± 0.5 kcal/mol; reaction energy 29.1 ± 0.4 kcal/mol

SC[C:1]1([Br:2])C[CH2:3]1>>SC[C:1]1=[CH:3]C1.[BrH:2]
broken C1–Br2, C3–H4; formed Br2–H4
barrier 66.4 ± 0.4 kcal/mol; reaction energy 44.9 ± 0.5 kcal/mol

S[CH2:1][C:2]1(Br)C[CH2:3]1>>S/[CH:1]=[C:2](\Br)C[CH3:3]
broken C1–H4, C2–C3; formed C3–H4
barrier 73.6 ± 2.0 kcal/mol; reaction energy -10.0 ± 0.4 kcal/mol

Br[C:3]1([CH2:2][SH:1])C[CH2:4]1>>Br[C:3]1([SH:1])C[CH2:4][CH2:2]1
broken S1–C2, C3–C4; formed S1–C3, C2–C4
barrier 75.2 ± 2.1 kcal/mol; reaction energy -2.8 ± 0.4 kcal/mol

c1coc(-c2cc[c:2](C[NH2:3])[cH:1]c2)c1>>C1=C[C:2]2(C[NH:3]2)[CH2:1]C=C1c1ccco1
broken N3–H4; formed C1–H4, C2–N3
barrier 88.1 ± 2.2 kcal/mol; reaction energy 42.2 ± 0.9 kcal/mol

C1C(=[CH2:1])[O:4][CH:2]1[NH2:3]>>C(C([CH3:1])=[O:4])[CH:2]=[NH:3]
broken C2–O4, N3–H5; formed C1–H5
barrier 31.4 ± 0.4 kcal/mol; reaction energy -17.2 ± 0.4 kcal/mol

C=[C:1]1[CH2:2][CH:3](N)[O:4]1>>C=[C:1]=[O:4].N[CH:3]=[CH2:2]
broken C1–C2, C3–O4
barrier 31.7 ± 0.4 kcal/mol; reaction energy 12.3 ± 0.4 kcal/mol

C=C1C[CH:1]([NH2:2])[O:3]1>>C=C(C[CH:1]=[NH:2])[OH:3]
broken C1–O3, N2–H4; formed O3–H4
barrier 35.0 ± 0.4 kcal/mol; reaction energy -7.7 ± 0.4 kcal/mol

C=[C:1]1[CH2:2][CH:3](N)[O:4]1>>C=[C:1]=[CH2:2].N[CH:3]=[O:4]
broken C1–O4, C2–C3
barrier 53.7 ± 0.5 kcal/mol; reaction energy 10.9 ± 0.4 kcal/mol

O1C(=[CH2:1])[CH2:2][CH:3]1[NH2:4]>>O(C([CH3:1])=[CH2:2])[CH:3]=[NH:4]
broken C2–C3, N4–H5; formed C1–H5
barrier 56.1 ± 2.1 kcal/mol; reaction energy -5.7 ± 0.4 kcal/mol

C/C(=[N:1]\C)[CH:2](C)[CH2:3][OH:4]>>C/C([NH:1]C)=[CH:2]\C.[CH2:3]=[O:4]
broken C2–C3, O4–H5; formed N1–H5
barrier 34.4 ± 0.6 kcal/mol; reaction energy 26.1 ± 0.6 kcal/mol

C/C(=[N:1]\C)[CH:2](C)CO>>C/C([NH:1]C)=[C:2](\C)CO
broken C2–H3; formed N1–H3
barrier 59.6 ± 0.6 kcal/mol; reaction energy 8.1 ± 0.6 kcal/mol

C/N=C(\C)[CH:1](C)[CH2:2][OH:3]>>C/N=C(\C)[CH2:1]C.[CH2:2]=[O:3]
broken C1–C2, O3–H4; formed C1–H4
barrier 95.0 ± 0.6 kcal/mol; reaction energy 22.5 ± 0.6 kcal/mol